Calculated reactions, lowest barriers found (gas phase, electronic energies; products apart; machine-learned potential, ±3 kJ/mol)

C=C(S)OC1(COC=O)CC1
* C=C=S.O=COCC1(O)CC1, barrier 165 kJ/mol, energy change 67 kJ/mol
* CC(=S)OC1(COC=O)CC1, barrier 205 kJ/mol, energy change -62 kJ/mol
* C=C(CCC(=O)S)COC=O, barrier 217 kJ/mol, energy change -138 kJ/mol
* C=C(OC1(CO)CC1)SC=O, barrier 223 kJ/mol, energy change 39 kJ/mol
* CC(=O)S.O=COCC1=CC1, barrier 235 kJ/mol, energy change 95 kJ/mol
* O=C(S)CC1OCC2(CC2)O1, barrier 330 kJ/mol, energy change -41 kJ/mol
CCC(C=S)([SiH2]C)C(=N)SC
* CC/C(=C/S)[SiH2]C.CSC#N, barrier 148 kJ/mol, energy change 61 kJ/mol
* CC[C@@]1(C(=N)SC)CS[Si@H]1C, barrier 226 kJ/mol, energy change -115 kJ/mol
* CCC(C#N)(C=S)[SiH2]C.CS, barrier 242 kJ/mol, energy change 39 kJ/mol
* CC/C(=C\[S-])[SiH](C)[S+](C)C=N, barrier 336 kJ/mol, energy change 104 kJ/mol